Ring opening, calculated (gas phase, electronic energies; closed-shell steps only; machine-learned potential)

(reaction energy; kcal/mol)
- COC1=C(C)N1 → CO[C]C(C)=N: -6.3 ± 0.4
- Oc1ns[nH]os1 → [O-]N/[S+]=N\C(O)=S: 12.1 ± 0.5
- C=C(C)C1N/C1=C\N → C=C(C)/C=C(/[NH-])C=[NH2+]: -3.5 ± 0.6
- FC1(S)OC=C1Cl → O=C/C(Cl)=C(\F)S: -24.2 ± 0.5
- CC(=O)[C@]1(C)N[C@@H](P)S1 → CC(=O)C(C)([S-])/[NH+]=C\P: 10.9 ± 0.6
- CC(=O)[C@]1(C)N[C@@H](P)S1 → CC(=O)C(C)([S-])/[NH+]=C/P: 14.4 ± 0.6
- CC1CC=C1Br → C=C/C(Br)=C/C: -9.3 ± 0.4
- S=CC1=NCC1 → C=NC(=C)C=S: -1.4 ± 0.4
- C=C1CC=CC(Br)(NN)S1 → C=C([S-])C/C=C\C(Br)=[NH+]\N: 37.4 ± 0.7
- CC1(NS)NO1 → C/C(=[NH+]\S)O[NH-]: 28.1 ± 0.4
- C[C@H]1[C@@H](CO)N1C → C/C=[N+](\C)[CH-]CO: 25.1 ± 0.5
- C=C(C)CN1CC1 → C=C(C)C[N+](=C)[CH2-]: 20.6 ± 0.5
- O=C(Cl)C1(S)CO1 → O=C(Cl)C(=[SH+])C[O-]: 38.6 ± 2.1
- C#COC(=O)C1NCCCS1 → C#COC(=O)/C=[NH+]\CCC[S-]: 41.5 ± 0.8
- CN[C@H](NCN)[C@H]1CC(=O)N1 → C=C([O-])/[NH+]=C/C(NC)NCN: 38.8 ± 0.8